[1,2] hydrogen shift, calculated (gas phase, electronic energies; closed-shell steps only; machine-learned potential)

(barrier, reaction energy; kJ/mol)
- CCOCCNO → CCOCC[NH2+][O-]: 213 ± 2, +88 ± 2
- C=C1CN(C)SC=CO1 → C=C1CN(C)S[C]CO1: 248 ± 3, +146 ± 3
- CSC1=C(Cl)NC=C=N1 → C/[S+]=C1\N=C=C[N-]C1Cl: 271 ± 3, +35 ± 3
- CN1CC(S)C=C1C=O → CN1CC(=[SH+])C/C1=C/[O-]: 275 ± 9, +180 ± 9
- C1#[N+][CH-]CN1 → [C]1CN[C]N1: 314 ± 1, +78 ± 2
- OCC1CCN=C[SiH2]1 → OCC1CCN[C][SiH2]1: 336 ± 2, +143 ± 2